Isomers by computed energy, kcal/mol (gas phase, no zero-point energy; best shapes found; ±0.6 kcal/mol)

C#CC1=NCC1N < NC1C#CC=NC1 < NC1C[N+]23C=C2[C-]13
0.0, 15.0, 89.4

c1cc2n(c1)CCC2 < C=CCn1cccc1 < C1=CN2CC=CC2C1 < C=CCC1C=CC=N1 < C1=CC2C=CCN2C1 < CC1CN2C=CC=C12 < C=CCC1C=CN=C1 < C=C[CH-][N+]1=CC=CC1
0.0, 17.0, 23.8, 27.0, 28.7, 30.4, 30.7, 54.6